Easiest reactions found, calculated (electronic energies, gas phase; products apart; ±2 kJ/mol)

From C=NC(C)C#CF
- C#N.CC=C=CF: barrier 141 kJ/mol, ΔE -51 kJ/mol  (loss of hydrogen cyanide)
- CC1=NCC(F)=C1: barrier 253 kJ/mol, ΔE -250 kJ/mol
- C=CC#CF.C=N: barrier 295 kJ/mol, ΔE +87 kJ/mol